Isomers by computed energy, eV (gas phase, electronic energies; best shapes found)

| isomer | energy |
|---|---|
| CN(N)[C@H]1C[C@H](C#N)CS1 | 0.00 |
| CN(N)C1(C#N)CCCS1 | 0.00 |
| CN(N)[C@@]12C[C@@H](CS1)C2=N | 1.12 ± 0.03 |

| isomer | energy |
|---|---|
| C=NOC1=CC(=O)C(C)O1 | 0.00 |
| C=CC(=O)CC(=O)ON=C | 0.09 ± 0.03 |
| C=NOc1cc(O)c(C)o1 | 0.57 ± 0.03 |
| C=NOC(=O)/C=C1/OC1C | 1.13 ± 0.03 |

| isomer | energy |
|---|---|
| FC1C=CC=NC1 | 0.00 |
| F[C@@H]1[C@@H]2C=CCN12 | 0.90 ± 0.02 |
| FN1C=CC=CC1 | 1.98 ± 0.02 |

| isomer | energy |
|---|---|
| BrCNC1=CNCCC1 | 0.00 |
| BrC/N=C1\CCCNC1 | 0.17 ± 0.03 |
| C=C(CCC=N)NCBr | 0.53 ± 0.03 |
| C=C(CNCC)/N=C\Br | 0.91 ± 0.03 |
| BrCN[C@@]12CC[C@@H]1NC2 | 1.38 ± 0.03 |

| isomer | energy |
|---|---|
| C/C=C(\C)CON/C=N/S | 0.00 |
| C=C(CC)CON/C=N/S | 0.09 ± 0.09 |
| CC[C@@]1(C)CON[C@@H]1N=S | 0.19 ± 0.09 |
| CCC1(C)CO[NH2+]/C1=N/[S-] | 0.76 ± 0.09 |

| isomer | energy |
|---|---|
| C=C([C@H](N)NC)[C@@](N)(F)CO | 0.00 |
| CN[C@@H](N)[C@H](C)OCC(=N)F | 0.15 ± 0.03 |
| CN[C@@H](N)[C@](C)(OC)C(=N)F | 0.30 ± 0.03 |
| CN[C@@H](N)[C@]1(C)OC[C@]1(N)F | 0.39 ± 0.03 |
| CN[C@@H](N)[C@@]1(C)[NH2+][C-](F)CO1 | 2.15 ± 0.03 |

| isomer | energy |
|---|---|
| O=C1CN=C=C1Br | 0.00 |
| O=C=CNC#CBr | 0.02 ± 0.09 |
| O=C1C=[NH+][C-]=C1Br | 0.10 ± 0.09 |
| OC1=C=[NH+][C-]=C1Br | 1.63 ± 0.09 |

| isomer | energy |
|---|---|
| O=CNS/C(O)=C/O | 0.00 |
| O=C1SNCOC1O | 0.16 ± 0.03 |
| O=CC(=O)SNCO | 0.45 ± 0.03 |
| C=NSC(=O)C(O)O | 0.46 ± 0.03 |
| O[C@@]12O[C@@H]1OCNS2 | 1.15 ± 0.03 |

| isomer | energy |
|---|---|
| C=C1CSNC(C(=O)S)N1 | 0.00 |
| C=C1CSNC(C(O)=S)N1 | 0.16 ± 0.03 |
| C=C1CSC(=O)C([NH2+][S-])N1 | 0.47 ± 0.03 |
| O=C1SC[C@@H]2CSN[C@@H]1N2 | 0.85 ± 0.03 |
| N=[S+]CC1CSC([O-])=CN1 | 1.33 ± 0.09 |
| O[C@]12SC[C@@H]3CSN[C@@H]1N32 | 1.88 ± 0.03 |
| O=C1SC[C@@H]2CS[N-][C@@H]1[NH2+]2 | 2.67 ± 0.03 |
| O[C@@]12SC[C@@H]3CSN1[C@@H]2N3 | 3.43 ± 0.03 |

| isomer | energy |
|---|---|
| CO[C@H]1CC[Si@H](SC)O1 | 0.00 |
| CC[C@@H]1OC[Si@@H](SC)O1 | 0.13 ± 0.03 |
| C/C=C/OC[SiH](O)SC | 0.57 ± 0.03 |
| C/C=C\O[SiH](CO)SC | 0.76 ± 0.03 |